Isomers, calculated energies in kJ/mol (electronic energies, gas phase; best shapes found; from a machine-learned potential, ±4 kJ/mol)

isomer,energy
[O-]/C(=C/c1ccc(Cl)cc1)CO,0
O=C(C[O-])Cc1ccc(Cl)cc1,77
[O-]/C(=C/O)Cc1ccc(Cl)cc1,92
[CH2-]OC(=O)Cc1ccc(Cl)cc1,180
O=[C-]COCc1ccc(Cl)cc1,258

---

isomer,energy
C=C1CCC1(F)N[SiH2]O,0
C=C1CCNC1(F)O[SiH3],57
C=C1CCC1(F)NO[SiH3],296